Lowest calculated barriers found (gas phase, electronic energies; reactants and products apart; machine-learned potential, ±0.7 kcal/mol)

reaction, barrier, reaction energy (kcal/mol)
CC=C=CCCl.N/C(F)=C\CO>>C[C@H](/C=C\CCl)[C@@H](CO)C(=N)F  29.0  -44.5
CC=C=CCCl.N/C(F)=C\CO>>C[C@H]1/C(=C\CCl)[C@](N)(F)[C@H]1CO  31.7  -35.0
CC=C=CCCl.N/C(F)=C\CO>>CC(C/C=C(\N)F)/C(O)=C\CCl  52.2  -40.8
CC/C=C(\CBr)OC(=O)Cl>>Br.C=C(/C=C\C)OC(=O)Cl  45.4  18.3
CC/C=C(\CBr)OC(=O)Cl>>CCC#CCBr.O=C(O)Cl  54.8  25.8
CC/C=C(\CBr)OC(=O)Cl>>CCC=C=CBr.O=C(O)Cl  56.0  27.5
CC1(F)CN=C2CCN1N2>>C=NC(=N)CC/N=C(\C)F  29.9  -32.7
CC1(F)CN=C2CCN1N2>>C=NC(=N)CC/N=C(/C)F  31.4  -34.4
CC1(F)CN=C2CCN1N2>>C[C@]1(F)CN2[C@H]3CCN1N32  89.5  4.5